Calculated reaction path (gas phase, no zero-point energy; machine-learned potential, ±0.6 kcal/mol)

Fc1ccc(CBr)cc1 → C=C1C=CC(F)(Br)C=C1 ([1,5] shift of a group)

Reactant (Å):
C 0.9 2.0 -0.1
Br 2.6 2.0 0.8
C 0.3 0.6 -0.1
C 0.6 -0.3 -1.0
C -0.0 -1.6 -1.0
C -0.9 -1.8 0.1
F -1.5 -3.1 0.1
C -1.2 -0.9 1.0
C -0.6 0.3 1.0
H 0.3 2.8 0.3
H 1.2 2.3 -1.2
H 1.3 -0.1 -1.8
H 0.2 -2.3 -1.7
H -1.9 -1.2 1.8
H -0.8 1.1 1.7

Transition state (Å), 61 kcal/mol above it:
C 1.6 1.3 0.4
Br -0.6 1.8 -1.8
C 0.9 0.2 0.6
C 1.1 -0.9 -0.4
C -0.0 -1.4 -1.0
C -1.3 -0.9 -0.6
F -2.4 -1.2 -1.3
C -1.5 -0.2 0.7
C -0.4 0.3 1.3
H 2.5 1.3 -0.3
H 1.4 2.2 1.0
H 2.0 -1.1 -0.7
H -0.0 -2.1 -1.8
H -2.5 -0.0 1.0
H -0.5 1.0 2.1

Product (Å), at 26 kcal/mol:
C 2.0 0.7 1.2
Br -2.1 0.6 -2.4
C 0.9 0.3 0.5
C 1.0 -0.5 -0.7
C -0.0 -0.9 -1.3
C -1.4 -0.5 -0.9
F -2.2 -1.6 -0.9
C -1.5 0.3 0.3
C -0.4 0.7 1.0
H 3.0 0.5 0.9
H 2.0 1.3 2.1
H 2.0 -0.8 -1.0
H 0.0 -1.5 -2.2
H -2.5 0.5 0.7
H -0.5 1.2 1.9

Bond lengths, start to saddle to product (Å; atoms in order): C1–Br2 1.96, 3.20, 5.52; Br2–C6 5.28, 3.06, 1.98


C=CCN=C=C(F)N=C → C=CCC(F)(C#N)N=C ([3,3] sigmatropic shift)

Reactant (Å):
C -0.8 -2.4 1.1
C -1.3 -1.1 1.0
C -1.0 -0.0 2.0
N -0.3 1.1 1.4
C 0.1 1.2 0.2
C 0.5 1.3 -1.0
F -0.4 1.9 -1.9
N 1.7 0.9 -1.4
C 2.1 1.1 -2.6
H -1.1 -3.1 0.4
H -0.1 -2.6 1.9
H -2.0 -0.9 0.2
H -0.3 -0.4 2.8
H -1.9 0.4 2.5
H 1.5 1.6 -3.4
H 3.1 0.8 -2.9

Transition state (Å), 18 kcal/mol above it:
C -0.5 -1.2 0.2
C -1.5 -0.7 1.0
C -1.2 0.1 2.1
N -0.4 1.7 1.5
C 0.1 1.4 0.4
C 0.4 0.7 -0.7
F -0.3 1.0 -1.8
N 1.7 0.3 -0.9
C 2.1 -0.0 -2.1
H -0.7 -1.7 -0.7
H 0.4 -1.4 0.6
H -2.5 -0.5 0.5
H -0.3 -0.2 2.7
H -2.0 0.5 2.7
H 1.4 0.1 -3.0
H 3.1 -0.4 -2.2

Product (Å), at -35 kcal/mol:
C -0.1 -0.8 0.3
C -1.5 -0.6 0.9
C -1.7 -0.6 2.2
N 0.6 2.5 1.1
C 0.5 1.6 0.4
C 0.4 0.4 -0.5
F -0.6 0.7 -1.5
N 1.7 0.2 -1.0
C 1.8 0.2 -2.3
H -0.1 -1.6 -0.4
H 0.6 -1.0 1.1
H -2.3 -0.4 0.2
H -0.8 -0.8 2.9
H -2.6 -0.5 2.6
H 1.0 0.4 -3.0
H 2.8 -0.0 -2.7

Changing bonds at start, saddle and product (Å; atoms numbered as listed): C3–N4 1.47, 1.90, 4.03; C1–C6 4.45, 2.34, 1.53